Computed reactions and barriers (gas phase, no zero-point energy; products apart; from a machine-learned potential, ±3 kJ/mol)

C[N:1](S)[C:2](F)(NCF)[SH:3] → C[NH:1]S.FCN[C:2](F)=[S:3] (fragmentation): broken N1–C2, S3–H4; formed N1–H4; barrier 114 kJ/mol, energy change 16 kJ/mol

C[N:1](S)C(F)(NCF)[SH:2] → C[NH+:1](S)C(F)(NCF)[S-:2] ([1,3] hydrogen shift): broken S2–H3; formed N1–H3; barrier 122 kJ/mol, energy change 65 kJ/mol

CN(S)C(F)([SH:1])[NH:2]CF → CN(S)C(F)([S-:1])[NH2+:2]CF ([1,3] hydrogen shift): broken S1–H3; formed N2–H3; barrier 126 kJ/mol, energy change 63 kJ/mol

CN(S)[C:1](S)([F:2])[NH:3]CF → CN(S)/[C:1](S)=[N:3]/CF.[FH:2] (loss of hydrogen fluoride): broken C1–F2, N3–H4; formed F2–H4; barrier 129 kJ/mol, energy change 17 kJ/mol

CN(S)[C:1](NCF)([F:2])[SH:3] → CN(S)[C:1](NCF)=[S:3].[FH:2] (loss of hydrogen fluoride): broken C1–F2, S3–H4; formed F2–H4; barrier 141 kJ/mol, energy change -45 kJ/mol

CN(S)C(F)(S)[NH:1][CH2:2][F:3] → CN(S)C(F)(S)[N:1]=[CH2:2].[FH:3] (loss of hydrogen fluoride): broken N1–H4, C2–F3; formed F3–H4; barrier 217 kJ/mol, energy change 60 kJ/mol